Calculated relative energies of isomers, kcal/mol (electronic energies, gas phase; best shapes found; ±0.6 kcal/mol)

C=C(N[SiH3])C(C)(C)CC  0.0
CC[SiH2]CC(N)=C(C)C  3.8
CC(=N)C(C)(C)C(C)[SiH3]  11.5
CC/C(N)=C(\C)C(C)[SiH3]  15.0
C=C(N)C(C)(C)C(C)[SiH3]  15.2
[CH-]=C([NH3+])C(C)(C)C(C)[SiH3]  85.1